[3,3] sigmatropic shift: 10 computed examples (gas phase, electronic energies; closed-shell steps only; ±0.7 kcal/mol)

(barrier, reaction energy; kcal/mol)
C=NC(Br)O/C(O)=C/C → CC(C/N=C\Br)C(=O)O: 19.9, -39.6
CC(=O)C(=O)C1=NCNC=N1 → CC(=C=O)OC1N=C=NCN1: 82.9, +63.3
C#CC(C)(CC)P(N)C=C → CCC(C)=C=CC/C=P\N: 28.4, -3.3
C=NCC1NC1=C=O → C=NCC(=O)C1=CN1: 44.3, +20.7
C=COC(S)C#CBr → O=CCC(Br)=C=CS: 27.8, -28.1
C=C=C(F)NC(C=C)CC → C=C(C/C=C/CC)C(=N)F: 21.4, -37.1
C#C[C@H]1OC=CCS[C@]1(C)Br → C[C@@]1(Br)C=C=C[C@H](C=O)CS1: 33.8, -12.1
C=C1N2CC(=S)C(=O)C12F → C=C1SCC2=NC2(F)C1=O: 26.9, -6.2
C#C[C@H](C)[C@@](C)(Cl)C#N → CC=C=CN=C=C(C)Cl: 54.1, +30.0
C#CC(C)(CC)P(N)C=C → CCC(C)=C=CC/C=P/N: 31.1, -1.5